Calculated reaction energies (electronic energies, gas phase; relative to separate molecules; from a machine-learned potential, ±3 kJ/mol)

C1=CCC=C1.COC(=O)/C=C/C1CO1
  COC1=C[C@@H]([C@@H]2CO2)[C@@H]2CC=C[C@@H]2O1   ΔE -20 kJ/mol
  COC1=C[C@@H]([C@@H]2CO2)[C@H]2C=CC[C@H]2O1   ΔE -20 kJ/mol
  COC(=C=C[C@@H]1CO1)O[C@@H]1C=CCC1   ΔE +139 kJ/mol

C=[N+]=[N-].COC(=O)/C=C\B(O)O
  COC(=O)[C@@H]1N=NC[C@@H]1B(O)O   ΔE -115 kJ/mol
  COC1(/C=C\B(O)O)CN=NO1   ΔE +48 kJ/mol
  C=N[N+]1=CC=C(OC)O[B-]1(O)O   ΔE -161 kJ/mol